[R]CC(=O)OC(C)=O with silane: calculated barriers for 9 substituents R (electronic energies, gas phase; reactants and products apart; lowest routes found; ±0.8 kcal/mol)

R = trifluoromethoxy: CC(=O)OC(=O)COC(F)(F)F.[SiH4] → CC=O.O=C(COC(F)(F)F)O[SiH3]

| R | barrier (kcal/mol) | reaction energy (kcal/mol) |
|---|---|---|
| methoxycarbonyl | 39.7 | -24.9 |
| 2-thienyl | 40.2 | -23.8 |
| difluoromethyl | 40.8 | -24.8 |
| cyanomethyl | 40.9 | -25.0 |
| chloromethyl | 41.8 | -24.8 |
| trifluoromethoxy | 42.0 | -23.9 |
| fluoro | 43.0 | -25.1 |
| acetoxy | 44.4 | -24.4 |
| dimethylamino | 45.7 | -22.6 |